Calculated reactions, lowest barriers found (gas phase, electronic energies; relative to separate molecules; products apart, ions in contact; closed-shell steps only)

Reactions of C=C1C(Cl)N1C.CC(=S)CF

| product | barrier (kcal/mol) | reaction energy (kcal/mol) | kind |
|---|---|---|---|
| C/C(=C\F)SC[C@H]1[C@H](Cl)N1C | 28.1 ± 0.8 | -30.3 ± 0.8 | addition |
| C=C(CF)SC[C@H]1[C@H](Cl)N1C | 28.2 ± 0.8 | -28.0 ± 0.8 | addition |
| C/C([S-])=C\F.CC1=[N+](C)C1Cl | 40.2 ± 2.1 | 35.3 ± 2.1 | hydrogen transfer between molecules |

Reactions of CC1C(C#CN=O)=C1CCCl

| product | barrier (kcal/mol) | reaction energy (kcal/mol) | kind |
|---|---|---|---|
| C=CC(=C=C=CN=O)CCCl | 36.4 ± 2.1 | -33.9 ± 0.8 |  |
| CC1C(=C=CN=O)/C1=C/CCl | 45.3 ± 0.8 | -13.8 ± 0.8 | [1,5] hydrogen shift |
| CC1C(=C=CN=O)/C1=C\CCl | 45.4 ± 0.8 | -14.2 ± 0.8 | [1,5] hydrogen shift |
| CC(=C=C1C=C1CCCl)N=O | 89.8 ± 0.8 | -7.8 ± 0.8 | [1,5] shift of a group |

Reactions of CC1C[S+]1C

| product | barrier (kcal/mol) | reaction energy (kcal/mol) | kind |
|---|---|---|---|
| C=[S+]CCC | 49.2 ± 0.3 | 13.5 ± 0.3 |  |
| CC/C=[S+]/C | 49.9 ± 0.4 | 3.7 ± 0.3 |  |
| C[S+]1CCC1 | 51.1 ± 0.4 | 0.9 ± 0.3 |  |
| C=C.C=[S+]C | 52.6 ± 0.4 | 37.5 ± 0.4 | loss of ethylene |
| C=[S+]C(C)C | 65.1 ± 0.4 | 10.6 ± 0.3 |  |

Reactions of C[C@H]1CC[C@H](Br)C1=S

| product | barrier (kcal/mol) | reaction energy (kcal/mol) | kind |
|---|---|---|---|
| CC1=C(S)C(Br)CC1 | 48.5 ± 0.6 | -3.3 ± 0.6 |  |
| Br.CC1CC=CC1=S | 50.3 ± 2.1 | 12.6 ± 0.6 | loss of hydrogen bromide |
| CC1CCC(Br)=C1S | 54.6 ± 0.6 | 1.2 ± 0.6 |  |
| C[C@H]1C[C@H](Br)CC1=S | 66.2 ± 0.6 | -1.9 ± 0.6 |  |
| C=CC(Br)/C(S)=C/C | 68.8 ± 2.1 | 20.3 ± 0.6 |  |

Reactions of CCNNCC.CO/C=C/N=S

| product | barrier (kcal/mol) | reaction energy (kcal/mol) | kind |
|---|---|---|---|
| CCNNCCC(/C=N\S)OC | 35.5 ± 2.2 | -31.3 ± 2.2 | addition |

Reactions of C=C=C(Cl)[C@H](F)C[C@H](C)O

| product | barrier (kcal/mol) | reaction energy (kcal/mol) | kind |
|---|---|---|---|
| C#C/C(Cl)=C\CC(C)O.F | 66.2 ± 0.8 | 12.2 ± 0.7 | loss of hydrogen fluoride |
| C=C=C(Cl)C(F)/C=C/C.O | 68.9 ± 0.7 | 15.0 ± 0.7 | loss of water |
| C=C=C=C(F)CC(C)O.Cl | 72.4 ± 2.1 | 23.1 ± 0.7 | loss of hydrogen chloride |
| C=C=C(Cl)C(F)CC=C.O | 72.9 ± 0.7 | 16.2 ± 0.7 | loss of water |

Reactions of CC/C(=C\NOC)NSS

| product | barrier (kcal/mol) | reaction energy (kcal/mol) | kind |
|---|---|---|---|
| CCC(=N)C(NOC)[SH]=S | 25.1 ± 0.7 | 4.2 ± 0.7 | [2,3] sigmatropic shift |
| C=O.CCC(C=N)NSS | 26.7 ± 0.7 | -24.7 ± 0.7 | loss of formaldehyde |
| C=O.CC/C(=C\N)NSS | 33.5 ± 2.1 | -24.3 ± 0.7 | loss of formaldehyde |
| CCC(=C=N)NSS.CO | 69.2 ± 0.7 | -9.4 ± 0.7 | loss of methanol |

Reactions of CC1=CCC1CCl

| product | barrier (kcal/mol) | reaction energy (kcal/mol) | kind |
|---|---|---|---|
| C=C/C(C)=C\CCl | 37.9 ± 0.5 | -7.1 ± 0.5 | ring opening |
| C#CC.C=CCCl | 76.1 ± 2.1 | 32.9 ± 0.5 | retro-[2+2] cycloaddition |

Reactions of CC1(C(=O)Br)CSC1

| product | barrier (kcal/mol) | reaction energy (kcal/mol) | kind |
|---|---|---|---|
| CC1(CBr)CS1.[C-]#[O+] | 55.1 ± 0.6 | 7.3 ± 0.6 | loss of carbon monoxide |
| C=C(C)C(=O)Br.C=S | 59.3 ± 2.1 | 29.2 ± 0.6 | retro-[2+2] cycloaddition |
| CC1(Br)CSCC1=O | 66.8 ± 0.6 | -9.3 ± 0.6 |  |
| CC(C)(C=S)C(=O)Br | 71.1 ± 2.1 | 3.1 ± 0.6 |  |
| C=C(C)CSC(=O)Br | 73.8 ± 2.1 | -0.7 ± 0.6 |  |
| CC(=C=O)CSCBr | 76.9 ± 0.6 | 14.5 ± 0.6 |  |
| CCC1(C(=O)Br)CS1 | 84.3 ± 2.1 | 0.1 ± 0.6 |  |

Reactions of C=C(F)[C@H]1C=C(C)[C@H]1N

| product | barrier (kcal/mol) | reaction energy (kcal/mol) | kind |
|---|---|---|---|
| C=C(F)/C=C\C(C)=C\N | 21.3 ± 0.6 | -10.1 ± 0.6 | ring opening |
| C=C(F)/C=C/C(C)=C\N | 36.8 ± 0.6 | -15.8 ± 0.6 | ring opening |
| C/C(F)=C/C=C(/C)C=N | 40.3 ± 0.6 | -18.2 ± 0.6 |  |
| C=C=C1C=C(C)C1N.F | 77.6 ± 0.6 | 26.8 ± 0.6 | loss of hydrogen fluoride |

Reactions of CCN/C(=N/C)N1OC1C

| product | barrier (kcal/mol) | reaction energy (kcal/mol) | kind |
|---|---|---|---|
| C=N/C(=N\C(C)O)NCC | 37.7 ± 2.2 | -42.2 ± 0.7 |  |
| CC/N=C(/NC)N1OC1C | 49.1 ± 0.7 | -0.5 ± 0.7 | [1,3] hydrogen shift |
| C=CO/N=C(\NC)NCC | 49.2 ± 0.7 | -3.2 ± 0.7 |  |
| C=CN(O)/C(=N\C)NCC | 63.3 ± 0.7 | 0.7 ± 0.7 |  |

Reactions of C/C=C1\SSCC(=O)S1

| product | barrier (kcal/mol) | reaction energy (kcal/mol) | kind |
|---|---|---|---|
| CC1C(=O)CSSC1=S | 51.9 ± 0.6 | -5.7 ± 0.6 | [1,3] shift of a group |
| CCC(=S)SC(=O)C=S | 52.0 ± 0.6 | 21.8 ± 0.6 |  |
| C=CC(=S)SC(=O)CS | 57.8 ± 0.6 | 19.6 ± 0.6 |  |
| C=C[C@]12SSC[C@@]1(O)S2 | 58.6 ± 0.6 | 16.6 ± 0.7 |  |
| C/C=C(/S)SSC=C=O | 60.3 ± 0.6 | 22.4 ± 0.6 |  |
| C/C=C(\S)SC(=O)C=S | 60.7 ± 0.7 | 23.4 ± 0.6 |  |
| C/C=C1\SSC=C(O)S1 | 61.0 ± 0.6 | 13.0 ± 0.6 | [1,3] hydrogen shift |